Easiest reactions found, calculated (gas phase, no zero-point energy; relative to separate molecules; products in contact)

Reactant: CS.O=C(O)CC1=CCC1
Product: CSC1(CC(=O)O)CCC1
Reaction energy: -114 ± 3 kJ/mol
Barrier: 177 ± 3 kJ/mol

Reactant: CS.O=CC1=CCC1
Product: CSC(O)C1=CCC1
Reaction energy: -54 ± 2 kJ/mol
Barrier: 154 ± 2 kJ/mol

Reactant: CS.O=CC1=CCC1
Product: CSC1(C=O)CCC1
Reaction energy: -114 ± 2 kJ/mol
Barrier: 174 ± 2 kJ/mol

Reactant: CS.O=CC1=CCC1
Product: CS[C@@H]1CC[C@H]1C=O
Reaction energy: -104 ± 2 kJ/mol
Barrier: 187 ± 2 kJ/mol

Reactant: CS.O=CC1=CCC1
Product: O/C=C1/CCC1CS
Reaction energy: -66 ± 2 kJ/mol
Barrier: 224 ± 2 kJ/mol

Reactant: C1=C(c2ccncc2)CC1.CS
Product: CSC1C=NC=CC1=C1CCC1
Reaction energy: 16 ± 4 kJ/mol
Barrier: 157 ± 9 kJ/mol

Reactant: C1=C(c2ccncc2)CC1.CS
Product: CSC1(c2ccncc2)CCC1
Reaction energy: -103 ± 4 kJ/mol
Barrier: 167 ± 9 kJ/mol

Reactant: C1=C(c2ccncc2)CC1.CS
Product: CS[C@@H]1CC[C@H]1c1ccncc1
Reaction energy: -101 ± 4 kJ/mol
Barrier: 194 ± 4 kJ/mol

Reactant: C1=C(c2ccncc2)CC1.CS
Product: C1=CC(=C2CCC2)C=C[N-]1.C=[SH+]
Reaction energy: 215 ± 9 kJ/mol
Barrier: 223 ± 9 kJ/mol

Reactant: C1=C(c2ccncc2)CC1.CS
Product: CSC1(C2=CCC2)C=CN=CC1
Reaction energy: 52 ± 4 kJ/mol
Barrier: 225 ± 9 kJ/mol

Reactant: C1=C(c2ccncc2)CC1.CS
Product: CSC1CC/C1=C1/C=CN=CC1
Reaction energy: 19 ± 4 kJ/mol
Barrier: 245 ± 9 kJ/mol